Computed reactions, easiest found (gas phase, no zero-point energy; relative to the pair in contact; products in contact)

C=CCCC(=O)OC(C)=O.O=[N+]=O

| product | barrier (eV) | reaction energy (eV) |
|---|---|---|
| C=CCCC#[O+].CC(=O)O[N+](=O)[O-] | 0.79 ± 0.04 | 0.50 ± 0.04 |

C=C[O-].CSCC(=O)OC(C)=O

| product | barrier (eV) | reaction energy (eV) |
|---|---|---|
| C=CO.CS/C=C(/[O-])OC(C)=O | 0.08 ± 0.04 | -0.33 ± 0.04 |
| C=COC.CC(=O)OC(=O)C[S-] | 1.16 ± 0.04 | 0.07 ± 0.04 |
| C=COCC(=O)SC.CC(=O)[O-] | 2.58 ± 0.04 | -0.26 ± 0.04 |

C=[O+]C.CC(=O)OC(=O)CN

| product | barrier (eV) | reaction energy (eV) |
|---|---|---|
| COCO/C(CN)=[O+]\C(C)=O | 0.05 ± 0.03 | -0.23 ± 0.03 |
| C=[O+]COC(C)OC(=O)CN | 1.34 ± 0.03 | 0.52 ± 0.03 |
| C=O.CO/C(CN)=[O+]\C(C)=O | 2.08 ± 0.03 | -0.01 ± 0.03 |
| C/[O+]=C(/C)OC(=O)CN.C=O | 2.34 ± 0.03 | 0.17 ± 0.03 |

CC#[O+].CSCF

| product | barrier (eV) | reaction energy (eV) |
|---|---|---|
| C=[S+]C.CC(=O)F | 0.29 ± 0.02 | -0.54 ± 0.02 |

CC#[O+].FCCCl

| product | barrier (eV) | reaction energy (eV) |
|---|---|---|
| C=C=[OH+].FCCCl | 2.21 ± 0.02 | 1.50 ± 0.02 |

N#CCF.[N-]=[N+]=[N-]

| product | barrier (eV) | reaction energy (eV) |
|---|---|---|
| N#CCN=[N+]=[N-].[F-] | 1.10 ± 0.02 | 0.23 ± 0.02 |
| FCc1nn[n-]n1 | 1.13 ± 0.02 | -1.02 ± 0.02 |
| FCc1nnn[n-]1 | 1.13 ± 0.02 | -1.02 ± 0.03 |
| N#CC(F)[N-]N=N | 2.05 ± 0.02 | 0.19 ± 0.02 |
| N#C[N-][N+](=[N-])CF | 3.00 ± 0.02 | 1.39 ± 0.02 |

C=[O+]C.O=CCF

| product | barrier (eV) | reaction energy (eV) |
|---|---|---|
| C=[O+]COCCF | 0.94 ± 0.02 | 0.08 ± 0.02 |
| C/[O+]=C/CF.C=O | 1.09 ± 0.02 | 0.48 ± 0.02 |
| C=[O+]CC(O)CF | 2.32 ± 0.02 | -0.13 ± 0.02 |

CC(=O)OC(=O)Cc1ccc(F)cc1.[F-]

| product | barrier (eV) | reaction energy (eV) |
|---|---|---|
| C=C([O-])OC(=O)Cc1ccc(F)cc1.F | 0.13 ± 0.05 | -0.05 ± 0.05 |
| CC(=O)O/C([O-])=C/c1ccc(F)cc1.F | 0.27 ± 0.05 | -0.27 ± 0.05 |
| CC(=O)[O-].O=C(CF)c1ccc(F)cc1 | 4.19 ± 0.05 | 0.41 ± 0.05 |